Computed reactions, easiest found (electronic energies, gas phase; relative to separate molecules; products apart, ions in contact; closed-shell steps only; from a machine-learned potential)

**C=NCS(C)=O.C=P**
→ CPC/N=C\S(C)=O: barrier 75 ± 2 kJ/mol; ΔE = -102 ± 2 kJ/mol
→ CS(=O)/C=N\CCP: barrier 77 ± 2 kJ/mol; ΔE = -89 ± 2 kJ/mol
→ C=NC[S+](C)CP[O-]: barrier 80 ± 2 kJ/mol; ΔE = -59 ± 2 kJ/mol
→ C=N[CH-][S+](C)OPC: barrier 137 ± 2 kJ/mol; ΔE = -60 ± 2 kJ/mol
→ C=NC[SH+]C.C=P[O-]: barrier 141 ± 2 kJ/mol; ΔE = 6 ± 3 kJ/mol
→ C=NC[S+]([CH2-])OPC: barrier 150 ± 2 kJ/mol; ΔE = -39 ± 2 kJ/mol

**C=NCC(=O)O.P**
→ O=C(O)CNCP: barrier 163 ± 2 kJ/mol; ΔE = -84 ± 2 kJ/mol
→ C=NCC(O)(O)P: barrier 234 ± 2 kJ/mol; ΔE = 4 ± 2 kJ/mol
→ C=NCC(O)OP: barrier 288 ± 2 kJ/mol; ΔE = -15 ± 2 kJ/mol
→ C=NCC=O.OP: barrier 309 ± 2 kJ/mol; ΔE = 49 ± 2 kJ/mol

**C#CC/C=N/C.P**
→ C=C(P)C/C=N/C: barrier 202 ± 2 kJ/mol; ΔE = -156 ± 2 kJ/mol

**C/N=C/N(C)C.P**
→ C=NC.CN(C)P: barrier 274 ± 2 kJ/mol; ΔE = 30 ± 2 kJ/mol

**C#CC/C=N\C.P**
→ C#CCC(P)NC: barrier 178 ± 9 kJ/mol; ΔE = -83 ± 2 kJ/mol
→ C=C(P)C/C=N\C: barrier 204 ± 2 kJ/mol; ΔE = -163 ± 2 kJ/mol

**C/N=C\CC(C)=O.P**
→ CNC(P)CC(C)=O: barrier 150 ± 2 kJ/mol; ΔE = -77 ± 2 kJ/mol
→ C/N=C\CC(C)(O)P: barrier 201 ± 2 kJ/mol; ΔE = -39 ± 2 kJ/mol

**C/N=C/CCl.P**
→ CNC(P)CCl: barrier 157 ± 2 kJ/mol; ΔE = -71 ± 2 kJ/mol

**C=NCC#CC.P**
→ CC#CCNCP: barrier 156 ± 2 kJ/mol; ΔE = -76 ± 2 kJ/mol
→ C=NC/C=C(\C)P: barrier 210 ± 2 kJ/mol; ΔE = -139 ± 2 kJ/mol
→ C=NC/C(P)=C\C: barrier 219 ± 2 kJ/mol; ΔE = -145 ± 2 kJ/mol

**C=NCC1CC1.P**
→ PCNCC1CC1: barrier 146 ± 2 kJ/mol; ΔE = -78 ± 2 kJ/mol

**C/N=C\C1CC1.P**
→ CNC(P)C1CC1: barrier 138 ± 2 kJ/mol; ΔE = -71 ± 2 kJ/mol

**C=NC.P**
→ CNCP: barrier 148 ± 2 kJ/mol; ΔE = -78 ± 1 kJ/mol

**C#CCCN=C.P**
→ C#CCCNCP: barrier 155 ± 2 kJ/mol; ΔE = -78 ± 2 kJ/mol
→ C=NCCC(=C)P: barrier 209 ± 2 kJ/mol; ΔE = -151 ± 2 kJ/mol
→ CN1CC/C1=C/P: barrier 263 ± 2 kJ/mol; ΔE = -133 ± 2 kJ/mol